Reactions found by calculation (gas phase, no zero-point energy; relative to separate molecules; products apart, ions in contact; closed-shell steps only)

reactant: N#CS[S:2][CH2:3][OH:4].NC1CC=[N:1]C1
product: N#CS[S-:2].NC1CC=[NH+:1]C1.[CH2:3]=[O:4]
bonds: broken S2–C3, O4–H5; formed N1–H5
reaction energy: +25 ± 4 kJ/mol
barrier: 53 ± 4 kJ/mol

reactant: NC1C[CH:1]=N[CH2:2]1.OCSS[C:4]#[N:3]
product: N[C@H]1C[C@@H:1](/[N:3]=[CH:4]/SSCO)N=[CH:2]1
bonds: broken C2–H5; formed C1–N3, H5–C4
reaction energy: -65 ± 4 kJ/mol
barrier: 154 ± 4 kJ/mol

reactant: C=[C:1]([OH:2])[CH:3](C)C#[C:4]CN(C)O
product: C=[C:1]=[O:2].CN(O)C[CH:4]=C=[CH:3]C
bonds: broken C1–C3, O2–H5; formed C4–H5
reaction energy: +73 ± 3 kJ/mol
barrier: 211 ± 3 kJ/mol

reactant: C=C(O)C(C)C#C[CH2:1][N:2](C)[OH:3]
product: C=C(O)C(C)C#C/[CH:1]=[N:2]/C.[OH2:3]
bonds: broken C1–H4, N2–O3; formed O3–H4
reaction energy: -99 ± 3 kJ/mol
barrier: 250 ± 3 kJ/mol

reactant: C=C(O)C(C)C#CC[N:1]([CH3:2])[OH:3]
product: C=C(O)C(C)C#CC[N:1]=[CH2:2].[OH2:3]
bonds: broken N1–O3, C2–H4; formed O3–H4
reaction energy: -75 ± 3 kJ/mol
barrier: 274 ± 3 kJ/mol

reactant: C=C(O)C(C)[C:1]#[C:2]CN(C)[OH:3]
product: C=C(O)C(C)/[CH:1]=[C:2]1\CN(C)[O:3]1
bonds: broken O3–H4; formed C1–H4, C2–O3
reaction energy: -25 ± 3 kJ/mol
barrier: 343 ± 3 kJ/mol

reactant: OCC1=C(Cl)[CH2:1][CH2:2]1
product: OCC(C(Cl)=[CH2:1])=[CH2:2]
bonds: broken C1–C2
reaction energy: -28 ± 2 kJ/mol
barrier: 152 ± 2 kJ/mol

reactant: Cl[C:3]1=C([CH2:2][OH:1])CC1
product: Cl[C:3]1([OH:1])CCC1=[CH2:2]
bonds: broken O1–C2; formed O1–C3
reaction energy: -22 ± 2 kJ/mol
barrier: 295 ± 2 kJ/mol

reactant: Cl[C:3]1=[C:2](C[OH:1])CC1
product: Cl[C@@H:3]1CC[C@:2]12C[O:1]2
bonds: broken O1–H4; formed O1–C2, C3–H4
reaction energy: +31 ± 2 kJ/mol
barrier: 319 ± 2 kJ/mol

reactant: ClC1=[C:3]([CH2:2][OH:1])CC1
product: ClC1=[CH:3]CC1.[O:1]=[CH2:2]
bonds: broken O1–H4, C2–C3; formed C3–H4
reaction energy: +90 ± 2 kJ/mol
barrier: 340 ± 9 kJ/mol

reactant: ClC1=C([CH2:2][OH:1])C[CH2:3]1
product: ClC1=[CH:3]CC1=[CH2:2].[OH2:1]
bonds: broken O1–C2, C3–H4; formed O1–H4
reaction energy: +51 ± 2 kJ/mol
barrier: 344 ± 2 kJ/mol

reactant: O[P:4]1CCC/[C:3]1=[N:2]/[OH:1]
product: O[P:4](CCC[C:3]#[N:2])[OH:1]
bonds: broken O1–N2, C3–P4; formed O1–P4
reaction energy: -217 ± 2 kJ/mol
barrier: 198 ± 2 kJ/mol

reactant: O[P:3]1/C(=N\[OH:1])CC[CH2:2]1
product: O/[P:3]=C(\CC[CH3:2])N=[O:1]
bonds: broken O1–H4, C2–P3; formed C2–H4
reaction energy: +117 ± 2 kJ/mol
barrier: 350 ± 2 kJ/mol

reactant: CO[C@]1(C)C[N:1]2[CH2:2][C@H:3]12
product: COC1(C)C[N:1]=[C:3]1[CH3:2]
bonds: broken N1–C2, C3–H4; formed C2–H4
reaction energy: -82 ± 2 kJ/mol
barrier: 254 ± 9 kJ/mol

reactant: O[C:1]12C=C=[C:2](F)[O:3][C:4]1=C2
product: O/[C:1](C=[C:4]=[O:3])=C/C#[C:2]F
bonds: broken C1–C4, C2–O3
reaction energy: -241 ± 3 kJ/mol
barrier: 49 ± 3 kJ/mol

reactant: O[C:1]12C=C=[C:2](F)[O:3][C:4]1=C2
product: O/[C:1](C=[C:4]=[O:3])=C\C#[C:2]F
bonds: broken C1–C4, C2–O3
reaction energy: -250 ± 3 kJ/mol
barrier: 52 ± 3 kJ/mol